Calculated reactions, lowest barriers found (gas phase, electronic energies; from a machine-learned potential, ±0.5 kcal/mol)

CC(=S)C1CC1=O

| product | barrier (kcal/mol) | reaction energy (kcal/mol) | kind |
|---|---|---|---|
| CC1=CCC(=O)S1 | 9.6 | -46.6 | [1,3] shift of a group |
| C=C(S)C1CC1=O | 59.5 | 6.8 | [1,3] hydrogen shift |
| C/C(S)=C1/CC1=O | 60.5 | 9.0 | [1,3] hydrogen shift |